[1,2] shift of a group, calculated (electronic energies, gas phase; closed-shell steps only; from a machine-learned potential)

barrier in kcal/mol
CC1=C(ON)CNCC1 | CC1=C([NH2+][O-])CNCC1 | 72.4 ± 2.1
N#COC(=S)Br | N#COS[C]Br | 47.6 ± 0.5
CC1CC(=N)C1=O | CC1CC(=N)[C]O1 | 63.4 ± 2.1
O=C=NC(=S)N=O | O=C=NC#S#[N+][O-] | 40.6 ± 2.1
CCC(F)(P)CC | CCC(CC)=[PH2]F | 53.3 ± 0.5
CP[C@H](Br)[C@H](F)CCl | C[PH](Br)=CC(F)CCl | 46.3 ± 0.6
CO[Si@](C)(F)[C@H](N)[C@@H](P)Br | CO[Si@](C)(F)[C@H](N)C=[PH2]Br | 48.0 ± 0.7
CCC1(OC)COCNS1 | CCC1(OC)COC[NH+]1[S-] | 58.5 ± 0.7
CC1CC(=N)C1=O | CC1C[C]NC1=O | 65.6 ± 0.5
O=C[SiH]1CN1 | O=C[NH+]1C[SiH-]1 | 29.0 ± 0.3